Calculated reactions, lowest barriers found (gas phase, electronic energies; products apart)

{
 "reactant": "CO[C@H](Br)[C@@](S)(Br)[C@H](C)O",
 "reactions_kcal_mol": [
  {
   "product": "Br.CO[C@H](Br)C(=S)[C@H](C)O",
   "reaction_energy": 14,
   "barrier": 44,
   "error": 1,
   "type": "loss of hydrogen bromide"
  },
  {
   "product": "Br.CO/C(Br)=C(/S)C(C)O",
   "reaction_energy": 20,
   "barrier": 48,
   "error": 1,
   "type": "loss of hydrogen bromide"
  },
  {
   "product": "COC(Br)/C(Br)=C(\\C)O.S",
   "reaction_energy": 14,
   "barrier": 72,
   "error": 2,
   "type": "loss of hydrogen sulfide"
  },
  {
   "product": "CO/C(Br)=C(\\Br)C(C)O.S",
   "reaction_energy": 24,
   "barrier": 72,
   "error": 2,
   "type": "loss of hydrogen sulfide"
  },
  {
   "product": "C=C[C@](S)(Br)[C@@H](Br)OC.O",
   "reaction_energy": 16,
   "barrier": 76,
   "error": 1,
   "type": "loss of water"
  },
  {
   "product": "CCO.COC(Br)C(=S)Br",
   "reaction_energy": 25,
   "barrier": 78,
   "error": 2,
   "type": "loss of ethanol"
  }
 ]
}